Computed reactant, transition state and product (gas phase, electronic energies; from a machine-learned potential, ±0.03 eV)

CN(/C=C/N)OCCN → C/N=C\CN.NCC=O

Start (Å)
C 0.569 -1.712 -1.357
N 0.769 -1.347 0.029
C 1.600 -0.242 0.284
C 2.358 0.389 -0.621
N 3.386 1.290 -0.291
O -0.482 -1.183 0.700
C -1.283 -0.135 0.166
C -2.394 0.113 1.162
N -3.267 1.165 0.645
H 1.516 -2.084 -1.744
H 0.231 -0.883 -1.990
H -0.164 -2.513 -1.386
H 1.667 0.001 1.338
H 2.298 0.147 -1.673
H 3.432 2.078 -0.917
H 3.333 1.615 0.663
H -1.713 -0.413 -0.798
H -0.681 0.770 0.031
H -1.953 0.334 2.137
H -2.979 -0.800 1.268
H -2.809 2.064 0.707
H -4.107 1.232 1.204

Saddle point (Å), 0.99 eV above the start
C 1.110 -2.120 -1.301
N 1.270 -1.779 0.101
C 1.527 -0.538 0.413
C 1.356 0.576 -0.430
N 1.627 1.841 -0.003
O -0.892 -1.730 0.346
C -1.303 -0.545 -0.050
C -1.960 0.319 1.026
N -2.128 1.689 0.541
H 2.103 -2.163 -1.759
H 0.491 -1.422 -1.871
H 0.654 -3.102 -1.361
H 1.718 -0.335 1.465
H 1.293 0.458 -1.501
H 1.394 2.616 -0.596
H 1.631 2.027 0.984
H -1.877 -0.531 -0.992
H -0.355 0.102 -0.347
H -1.358 0.228 1.937
H -2.945 -0.092 1.244
H -1.248 2.187 0.586
H -2.779 2.199 1.122

Product (Å), -1.23 eV from the start
C 1.831 -1.986 -0.838
N 2.455 -1.366 0.324
C 2.221 -0.136 0.527
C 1.348 0.772 -0.305
N 1.201 2.057 0.370
O -1.706 -1.928 -0.642
C -2.349 -0.911 -0.549
C -2.422 -0.068 0.701
N -2.395 1.340 0.333
H 2.323 -2.933 -1.039
H 1.897 -1.363 -1.733
H 0.776 -2.186 -0.638
H 2.690 0.335 1.389
H 1.833 0.947 -1.268
H 0.708 2.728 -0.203
H 0.702 1.960 1.243
H -2.934 -0.518 -1.398
H 0.405 0.255 -0.522
H -1.642 -0.395 1.393
H -3.389 -0.285 1.162
H -1.446 1.651 0.179
H -2.781 1.915 1.067

Bond lengths, start to saddle to product (Å; atoms in order): N2–O6 1.43, 2.18, 4.31; C7–H18 1.10, 1.19, 2.99; C4–H18 3.13, 1.78, 1.10


CS[C@@H]1C[C@@](S)(NN)O1 → CSC(O)CC(=S)NN

Start (Å)
C 1.635 0.367 -2.729
S -0.118 0.515 -2.344
C -0.160 -0.580 -0.926
C -1.491 -0.521 -0.176
C -0.684 0.128 0.955
S -0.966 1.886 1.289
N -0.758 -0.557 2.200
N 0.344 -0.335 3.073
O 0.561 -0.082 0.222
H 2.229 0.672 -1.872
H 1.881 -0.653 -3.017
H 1.838 1.032 -3.564
H 0.213 -1.563 -1.209
H -1.899 -1.492 0.094
H -2.262 0.103 -0.616
H -0.527 2.289 0.089
H -0.816 -1.553 2.037
H 1.185 -0.189 2.522
H 0.162 0.521 3.580

Saddle point (Å), 1.23 eV above the start
C 1.387 0.483 -3.110
S -0.277 0.584 -2.427
C 0.017 -0.452 -0.964
C -1.246 -0.554 -0.104
C -0.681 0.091 1.149
S -0.543 1.835 1.284
N -0.673 -0.651 2.244
N -0.121 -0.269 3.477
O 0.936 0.073 -0.049
H 2.107 0.796 -2.358
H 1.607 -0.530 -3.439
H 1.432 1.155 -3.962
H 0.345 -1.429 -1.329
H -1.538 -1.587 0.088
H -2.114 -0.003 -0.465
H 0.444 1.476 0.283
H -0.802 -1.645 2.150
H 0.786 0.147 3.285
H -0.699 0.470 3.856

Product (Å), -0.89 eV from the start
C 1.285 0.358 -3.337
S -0.214 0.654 -2.385
C 0.211 -0.326 -0.921
C -1.050 -0.392 -0.010
C -0.824 0.242 1.336
S -0.666 1.877 1.541
N -0.743 -0.625 2.347
N -0.484 -0.273 3.675
O 1.368 0.128 -0.273
H 2.156 0.663 -2.765
H 1.366 -0.692 -3.610
H 1.215 0.958 -4.240
H 0.458 -1.331 -1.257
H -1.339 -1.437 0.113
H -1.881 0.127 -0.482
H 1.174 1.007 0.078
H -0.807 -1.613 2.176
H 0.362 0.293 3.666
H -1.218 0.372 3.956

Bond lengths, start to saddle to product (Å; atoms in order): C5–O9 1.46, 2.01, 2.72; S6–H16 1.34, 1.45, 2.50; O9–H16 2.61, 1.52, 0.97


CN/C(Cl)=C(\O)CBr → CN=C=C(O)CBr.Cl (loss of hydrogen chloride)

Start (Å)
C 1.646 1.155 -1.066
N 0.607 1.300 -0.041
C -0.440 0.370 -0.154
Cl -1.438 0.394 -1.586
C -0.614 -0.556 0.803
O 0.190 -0.571 1.893
C -1.627 -1.630 0.794
Br -0.829 -3.305 0.177
H 2.081 0.161 -0.981
H 2.423 1.894 -0.886
H 1.256 1.281 -2.078
H 0.249 2.245 -0.034
H 0.808 0.165 1.768
H -2.442 -1.418 0.116
H -1.985 -1.828 1.798

Saddle point (Å), 1.92 eV above the start
C -0.300 -2.464 0.394
N -0.791 -1.122 0.706
C -0.504 -0.083 0.064
Cl 0.532 0.587 2.539
C -0.229 0.882 -0.782
O -1.058 1.117 -1.823
C 0.997 1.711 -0.581
Br 0.520 3.583 -0.823
H -1.114 -3.171 0.514
H 0.503 -2.691 1.091
H 0.063 -2.474 -0.628
H -1.044 -0.917 1.684
H -0.986 2.060 -2.031
H 1.750 1.495 -1.334
H 1.361 1.588 0.437

Product (Å), 1.02 eV from the start
C -0.104 -2.290 0.630
N -0.423 -0.871 0.804
C -0.292 -0.069 -0.114
Cl -1.188 -0.121 3.804
C -0.136 0.823 -1.071
O -1.146 1.044 -1.979
C 1.124 1.576 -1.232
Br 0.772 3.504 -1.062
H -1.021 -2.858 0.759
H 0.590 -2.578 1.416
H 0.328 -2.492 -0.349
H -0.922 -0.357 2.552
H -1.280 1.999 -2.028
H 1.540 1.465 -2.229
H 1.856 1.327 -0.472

Changing bonds at start, saddle and product (Å; atoms numbered as listed): N2–H12 1.01, 1.03, 1.89; C3–Cl4 1.75, 2.76, 4.02; Cl4–H12 2.95, 2.34, 1.30